Computed reactions, easiest found (gas phase, electronic energies; reactants and products apart; closed-shell steps only)

N[C@H](S)[C@@]1([C@@H](O)F)C[C@@H]1Br
1. [NH3+][C@H]([S-])[C@@]1([C@@H](O)F)C[C@@H]1Br; activation energy 131 ± 3 kJ/mol; energy change 77 ± 3 kJ/mol
2. N=C[C@@]1([C@@H](O)F)C[C@@H]1Br.S; activation energy 191 ± 3 kJ/mol; energy change 65 ± 3 kJ/mol
3. F.N[C@H](S)[C@@]1(C=O)C[C@@H]1Br; activation energy 191 ± 3 kJ/mol; energy change 51 ± 3 kJ/mol
4. N[C@H](S)/C(=C/CBr)[C@@H](O)F; activation energy 220 ± 9 kJ/mol; energy change -13 ± 3 kJ/mol
5. N/C=C(\C[C@@H](S)Br)[C@@H](O)F; activation energy 290 ± 9 kJ/mol; energy change -42 ± 3 kJ/mol
6. NC=S.O[C@@H](F)[C@@H]1C[C@@H]1Br; activation energy 308 ± 3 kJ/mol; energy change 41 ± 3 kJ/mol
7. N[C@H](S)[C@H]1C[C@@H]1Br.O=CF; activation energy 377 ± 3 kJ/mol; energy change 45 ± 3 kJ/mol
C=C1O[C@](C)(Cl)C[C@@H]1C(=O)O
1. CC1=CCC(C)(Cl)O1.O=C=O; activation energy 128 ± 3 kJ/mol; energy change -37 ± 3 kJ/mol
2. C=C1OC(C)=CC1C(=O)O.Cl; activation energy 157 ± 3 kJ/mol; energy change 75 ± 3 kJ/mol
3. C=C1CC(C(=O)O)C(=C)O1.Cl; activation energy 157 ± 3 kJ/mol; energy change 90 ± 3 kJ/mol
4. CC1=C(C(=O)O)CC(C)(Cl)O1; activation energy 289 ± 3 kJ/mol; energy change -38 ± 3 kJ/mol
5. C=C(Cl)CC(C(=C)O)C(=O)O; activation energy 306 ± 3 kJ/mol; energy change 64 ± 3 kJ/mol
6. C=C1OC(C)(Cl)CC1=C=O.O; activation energy 334 ± 3 kJ/mol; energy change 148 ± 3 kJ/mol
C=C=C(O)C(C)(C=N)N=S
1. C#C[C@]1(O)N(S)[C@@]1(C)C=N; activation energy 81 ± 9 kJ/mol; energy change -16 ± 9 kJ/mol
2. C#C[C@]1(O)[C@H](N)[C@@]1(C)N=S; activation energy 176 ± 9 kJ/mol; energy change 26 ± 9 kJ/mol
CO[C@H](C)[C@@H](O)OO
1. COC(C)C=O.OO; activation energy 210 ± 1 kJ/mol; energy change 79 ± 1 kJ/mol
CCOC(N)(ON)[SiH2]C
1. CCOC(=N)O[SiH2]C.N; activation energy 154 ± 3 kJ/mol; energy change -287 ± 3 kJ/mol
2. CCOC(=N)[SiH2]C.NO; activation energy 181 ± 3 kJ/mol; energy change 25 ± 3 kJ/mol
3. CCO.C[SiH2]C(=N)ON; activation energy 193 ± 3 kJ/mol; energy change 30 ± 3 kJ/mol
CC1=COC2=C1C2
1. C=C=C=C(C)C=O; activation energy 159 ± 2 kJ/mol; energy change -148 ± 2 kJ/mol
C=C=CC(C)Cl.CC1=NCS1
1. C[C@H](Cl)/C=C\C[C@]1(C)N=CS1; activation energy 157 ± 3 kJ/mol; energy change -149 ± 3 kJ/mol
2. C=C[C@H]([C@H](C)Cl)N1CSC1=C; activation energy 196 ± 3 kJ/mol; energy change -84 ± 3 kJ/mol
C[C@H]1C(N)=CO[Si@@H]1F
1. C/C=C(\N)C/[O+]=[Si-]/F; activation energy 236 ± 2 kJ/mol; energy change 99 ± 2 kJ/mol
2. C/C=C(/N)[C@H]1O[Si@@H]1F; activation energy 278 ± 2 kJ/mol; energy change 150 ± 2 kJ/mol
3. C[C@H]1C(=N)CO[Si@@H]1F; activation energy 283 ± 2 kJ/mol; energy change -10 ± 2 kJ/mol
4. CC[SiH](F)OC=C=N; activation energy 438 ± 2 kJ/mol; energy change 109 ± 2 kJ/mol
CC(N)B1NC=NC1(C)C
1. CC1=[N+]=CN[BH-](C(C)N)C1; activation energy 186 ± 3 kJ/mol; energy change 77 ± 3 kJ/mol
2. CC1B(N)NC=NC1(C)C; activation energy 213 ± 3 kJ/mol; energy change -151 ± 3 kJ/mol
3. C=CN.CC1(C)BNC=N1; activation energy 242 ± 3 kJ/mol; energy change 115 ± 3 kJ/mol
4. CC1(C)BNC=N1.CC=N; activation energy 299 ± 3 kJ/mol; energy change 102 ± 3 kJ/mol
5. C=CB1NC=NC1(C)C.N; activation energy 300 ± 3 kJ/mol; energy change 56 ± 3 kJ/mol
6. C.CC1(C)N=CNB1C=N; activation energy 308 ± 9 kJ/mol; energy change 71 ± 3 kJ/mol
7. C=C(C)B(NC=N)C(C)N; activation energy 317 ± 3 kJ/mol; energy change 67 ± 3 kJ/mol
C=CC(Br)CS.NC1=NOCC1
1. N=C1CCON1CCC(Br)CS; activation energy 170 ± 4 kJ/mol; energy change -59 ± 4 kJ/mol
2. NC1(C/C=C(/Br)CS)CCON1; activation energy 180 ± 4 kJ/mol; energy change -26 ± 4 kJ/mol
3. C[C@H](NC1=NOCC1)[C@@H](Br)CS; activation energy 256 ± 4 kJ/mol; energy change -93 ± 4 kJ/mol
C=C(N)C(C)([SiH3])N=C1CC1
1. CC(=N)C(C)([SiH3])N=C1CC1; activation energy 278 ± 3 kJ/mol; energy change -13 ± 3 kJ/mol
2. C=C=N.CC([SiH3])N=C1CC1; activation energy 431 ± 3 kJ/mol; energy change 129 ± 3 kJ/mol
C[C@H]1C[C@H](O)N=C(O)O1
1. C[C@H]1C[C@H](O)NC(=O)O1; activation energy 154 ± 3 kJ/mol; energy change -49 ± 3 kJ/mol
2. CC(CC=O)OC(=N)O; activation energy 202 ± 3 kJ/mol; energy change 54 ± 3 kJ/mol
3. C[C@H](O)C[C@H](O)N=C=O; activation energy 213 ± 3 kJ/mol; energy change 17 ± 3 kJ/mol
4. C=CCC(O)N=C(O)O; activation energy 266 ± 3 kJ/mol; energy change 59 ± 3 kJ/mol
5. CC1C=CN=C(O)O1.O; activation energy 296 ± 3 kJ/mol; energy change 71 ± 3 kJ/mol
6. C/C=C\C(O)NC(=O)O; activation energy 307 ± 3 kJ/mol; energy change -11 ± 3 kJ/mol